Substituent effects on [R]CC(=O)F with ethanol, computed (gas phase, no zero-point energy; relative to separate molecules; lowest routes found; ±0.7 kcal/mol)

R = isopropyl: CC(C)CC(=O)F.CCO → CCOC(=O)CC(C)C.F

barrier, kcal/mol
CCO.O=C(F)CS → CCOC(=O)CS.F: 25
CCO.O=C(F)CC1CC1 → CCOC(=O)CC1CC1.F: 26
CCO.O=CCC(=O)F → CCOC(=O)CC=O.F: 26
CCO.O=C(F)C[N+](=O)[O-] → CCOC(=O)C[N+](=O)[O-].F: 26
CCO.O=C(F)CO → CCOC(=O)CO.F: 27
CC(=O)F.CCO → CCOC(C)=O.F: 27
CCO.CP(C)CC(=O)F → CCOC(=O)CP(C)C.F: 28
CC(=O)OCC(=O)F.CCO → CCOC(=O)COC(C)=O.F: 28
CCO.O=C(F)CCl → CCOC(=O)CCl.F: 28
CC(=O)CC(=O)F.CCO → CCOC(=O)CC(C)=O.F: 29
CC(C)CC(=O)F.CCO → CCOC(=O)CC(C)C.F: 33
CCO.O=C(F)CB(O)O → CCOC(=O)CB(O)O.F: 34
CCO.O=C(F)CC(F)F → CCOC(=O)CC(F)F.F: 34
CCO.CN(C)CC(=O)F → CCOC(=O)CN(C)C.F: 35